Isomers by computed energy, kcal/mol (electronic energies, gas phase; best shapes found; ±0.7 kcal/mol)

isomer,energy
CCN(CC)C(O)C(C)=O,0.0
C=C(O)C(O)N(CC)CC,11.3
CCN(CC)[C@H]1O[C@@]1(C)O,17.3